Isomers, calculated energies in kcal/mol (gas phase, electronic energies; best shapes found; machine-learned potential, ±0.4 kcal/mol)

N#CCC1CCSP1CF < C=P(F)(CC#N)C1CCS1 < N#CCP(CF)C1CCS1
0.0, 16.2, 25.6

C=CC(OC(C)=O)C(C)=O < C=C/C(=C\CO)OC(C)=O < CC(=O)OC/C=C/C1CO1 < C=C[C@@H](OC(C)=O)[C@H]1CO1 < C=C1OCC[C@H]([C@H]2CO2)O1 < C=C[C@@H](OC(=C)O)[C@H]1CO1
0.0, 16.0, 27.5, 28.7, 46.3, 56.1

CC(=O)OC1CCCOC1=O < C/C=C\OC(=O)COC(C)=O < C=CCOC(=O)COC(C)=O < C=CCOC(=O)COC(=C)O < C=CCOC1(O)COC(=C)O1
0.0, 13.7, 16.4, 44.1, 50.3

CC(=O)[C@@H](C)[C@@H]1C=N[C@@H]1O < CC(=O)[C@@H](C)N1C=C[C@H]1O < C/C=C(\C)O/N=C/C=C\O < CC[C@@]1(C)O[C@H]2C=CN2O1 < C/C=C(\C)ON1C=CC1O
0.0, 11.1, 26.7, 46.1, 56.2

C=C(C)/C=C/B(O)O < CC1=CC(B(O)O)C1 < CC(C)=CC1OB1O < C=C(C)CC1OB1O
0.0, 11.9, 33.8, 36.1

C#CC/C=C/C(=C)C(C)=O < C#CC/C=C/C(C)=C/C=O < C1=C([C@@H]2CO2)CC=C2C[C@H]12 < C#CC/C=C/C(=C)C1CO1
0.0, 0.8, 23.5, 27.1